Calculated relative energies of isomers, kcal/mol (gas phase, no zero-point energy; best shapes found; ±0.6 kcal/mol)

NSCc1ccccc1  0.0
C=C/C=C\C#CCSN  63.0
NSCC1=C=CC=CC1  74.4

O=CNCC(=O)OCO  0.0
O=C1CNC(OCO)O1  13.9
O=C(O)C/N=C/OCO  17.3